Loss of methanethiol, calculated (gas phase, electronic energies; products apart; closed-shell steps only; machine-learned potential)

barrier, reaction energy in kJ/mol
- CSN/C(N)=C\O → CS.N=C(N)C=O: 145 ± 9, -36 ± 2
- CSC1(C)COCN1 → CC1=NCOC1.CS: 193 ± 2, +52 ± 2
- COC(C)NCSC → C=NC(C)OC.CS: 206 ± 3, +80 ± 2
- CSC1(C)COCN1 → C=C1COCN1.CS: 207 ± 2, +102 ± 2
- CSC[C@H](C#N)[C@H]1CO1 → C=C(C#N)C1CO1.CS: 290 ± 3, +90 ± 3
- CCC(C(=O)SC)C(Br)Br → CCC(=C=O)C(Br)Br.CS: 318 ± 3, +159 ± 3
- CCC(CS)NN → CC[C]NN.CS: 335 ± 2, +230 ± 2